Computed reactions, easiest found (gas phase, no zero-point energy; products apart)

From C[C@H]1[C@H](C(C)(O)O)CC[C@@H]1C
- CC(=O)[C@@H]1CC[C@H](C)[C@H]1C.O: ΔE 32 ± 2 kJ/mol   barrier 187 ± 2 kJ/mol  (loss of water)
- CC(=O)O.C[C@H]1CCC[C@@H]1C: ΔE 2 ± 2 kJ/mol   barrier 344 ± 2 kJ/mol  (loss of acetic acid)

---

From COC=C=C(C)CSC
- C=C(C)/C=C/OC.C=S: ΔE 44 ± 3 kJ/mol   barrier 159 ± 3 kJ/mol
- C=C(C)/C=C\OC.C=S: ΔE 57 ± 3 kJ/mol   barrier 159 ± 3 kJ/mol
- C#CC(C)CSC.C=O: ΔE 62 ± 3 kJ/mol   barrier 225 ± 3 kJ/mol  (loss of formaldehyde)
- CSC/C(C)=C(/C)C=O: ΔE -144 ± 3 kJ/mol   barrier 288 ± 3 kJ/mol  ([1,3] shift of a group)
- C#C/C(C)=C\SC.CO: ΔE 68 ± 3 kJ/mol   barrier 300 ± 3 kJ/mol  (loss of methanol)
- C#CC(=C)CSC.CO: ΔE 90 ± 3 kJ/mol   barrier 301 ± 3 kJ/mol  (loss of methanol)

---

From O=C=C(Br)C1NCOO1
- C=N.O=c1oocc1Br: ΔE -20 ± 3 kJ/mol   barrier 122 ± 3 kJ/mol
- O=C1OCN[C@@H]2O[C@]12Br: ΔE -277 ± 3 kJ/mol   barrier 155 ± 10 kJ/mol
- C=NC(OO)C(Br)=C=O: ΔE 50 ± 3 kJ/mol   barrier 274 ± 3 kJ/mol

---

From S=C(Cl)CCOC1=CC1
- C=CC(=S)Cl.O=C1CC1: ΔE -36 ± 3 kJ/mol   barrier 162 ± 3 kJ/mol
- Cl.S=C=CCOC1=CC1: ΔE 96 ± 3 kJ/mol   barrier 210 ± 3 kJ/mol  (loss of hydrogen chloride)
- S/C(Cl)=C/COC1=CC1: ΔE 32 ± 3 kJ/mol   barrier 265 ± 3 kJ/mol  ([1,3] hydrogen shift)
- C=C=COCCC(=S)Cl: ΔE -79 ± 3 kJ/mol   barrier 302 ± 9 kJ/mol

---

From COC(OC)=C(C)C(C)C
- COC(=O)C(C)(C)C(C)C: ΔE -166 ± 2 kJ/mol   barrier 198 ± 9 kJ/mol  ([1,3] shift of a group)

---

From CC1C/C(=C(/O)Br)CO1
- Br.CC1CC(=C=O)CO1: ΔE 60 ± 3 kJ/mol   barrier 182 ± 3 kJ/mol  (loss of hydrogen bromide)
- C=C(CC(C)O)C(=O)Br: ΔE -42 ± 3 kJ/mol   barrier 189 ± 3 kJ/mol
- C=CC/C(CO)=C(/O)Br: ΔE 48 ± 3 kJ/mol   barrier 299 ± 3 kJ/mol
- C=C(CC(C)=O)C(O)Br: ΔE -40 ± 3 kJ/mol   barrier 304 ± 9 kJ/mol
- C/C=C/C(CO)=C(/O)Br: ΔE 28 ± 3 kJ/mol   barrier 349 ± 3 kJ/mol

---

From CB(C)[C@@H]1O[C@@H]2NN21
- C[B-]1(C)C=N[NH+]=CO1: ΔE -268 ± 2 kJ/mol   barrier 111 ± 2 kJ/mol

---

From C=C(F)C(C)(O)C=O
- C=C(F)C(O)C(C)=O: ΔE -18 ± 2 kJ/mol   barrier 189 ± 2 kJ/mol
- C/C(O)=C(/F)CC=O: ΔE -4 ± 2 kJ/mol   barrier 229 ± 2 kJ/mol  ([1,3] shift of a group)
- C=C(F)C(C)=O.[C-]#[O+].[H][H]: ΔE 100 ± 2 kJ/mol   barrier 275 ± 3 kJ/mol
- CC(=O)C(C)(F)C=O: ΔE -45 ± 2 kJ/mol   barrier 303 ± 2 kJ/mol
- C[C@@]1(O)[C@@H]2OC[C@@]21F: ΔE 160 ± 2 kJ/mol   barrier 320 ± 3 kJ/mol
- C#CC(C)(O)C=O.F: ΔE 123 ± 2 kJ/mol   barrier 322 ± 2 kJ/mol  (loss of hydrogen fluoride)
- C=C(F)C(C)=O.C=O: ΔE 78 ± 2 kJ/mol   barrier 420 ± 2 kJ/mol  (loss of formaldehyde)